Easiest reactions found, calculated (gas phase, no zero-point energy; products apart; closed-shell steps only)

CCN(C=S)OCCO
- C=C.OCCO/N=C\S: barrier 55 ± 1 kcal/mol   reaction energy 24 ± 1 kcal/mol
- C/C=N\C=S.OCCO: barrier 67 ± 1 kcal/mol   reaction energy -11 ± 1 kcal/mol
- CCN=C=S.OCCO: barrier 69 ± 2 kcal/mol   reaction energy -29 ± 1 kcal/mol
- C=CON(C=S)CC.O: barrier 77 ± 1 kcal/mol   reaction energy 13 ± 1 kcal/mol